Isomers, calculated energies in kcal/mol (gas phase, electronic energies; best shapes found)

CO/C=C/C(=O)CO < CO/C=C/C(O)=C\O < OC/C(O)=C/C1CO1 < COCC1OCC1=O < CO/C=C/C1(O)CO1 < COC=C=C(O)CO
0.0, 15.6 ± 0.3, 16.3 ± 0.3, 19.8 ± 0.3, 24.4 ± 0.3, 30.6 ± 0.3

---

CCC1(C(=O)F)CCCC1 < CC[C@@H]1CCC[C@H]1C(=O)F < C/C=C1/CCCCC1(O)F < CC[C@]12CCC[C@H]1[C@@]2(O)F
0.0, 0.1 ± 0.7, 14.3 ± 0.7, 29.9 ± 0.7